Computed barriers and reaction energies (electronic energies, gas phase; closed-shell steps only)

reactant: CO[C@@H:2]1[CH2:1][C@@H:3]1/C=C/C(C)(C)C
product: CO[C:2](=[CH2:1])[CH2:3]/C=C/C(C)(C)C
bonds: broken C1–C3, C2–H4; formed C3–H4
barrier: 265 ± 9 kJ/mol
reaction energy: -51 ± 2 kJ/mol

reactant: CO[C@@H:2]1[CH2:1][C@@H:3]1/C=C/C(C)(C)C
product: CO[CH2:2][C:3](/C=C/C(C)(C)C)=[CH2:1]
bonds: broken C1–C2, C3–H4; formed C2–H4
barrier: 300 ± 2 kJ/mol
reaction energy: -37 ± 2 kJ/mol

reactant: CC(C)(C)/[CH:2]=[CH:1]/[C@H]1C[C@H]1O[CH3:3]
product: CC(C)(C)[CH2:2][C@@H:1]1[C@H]2C[C@H]2O[CH2:3]1
bonds: broken C3–H4; formed C1–C3, C2–H4
barrier: 409 ± 3 kJ/mol
reaction energy: -58 ± 2 kJ/mol

reactant: CC#C/C=C/[C@H:3]1[CH2:1][C@@H:2]1S
product: CC#C/C=C/[CH2:3]/[CH:1]=[CH:2]/S
bonds: broken C1–H4, C2–C3; formed C3–H4
barrier: 243 ± 9 kJ/mol
reaction energy: -24 ± 3 kJ/mol

reactant: CC#C/C=C/[C@H:2]1C[C@@H:1]1[SH:3]
product: CC#C/C=C/[CH2:2]C[CH:1]=[S:3]
bonds: broken C1–C2, S3–H4; formed C2–H4
barrier: 251 ± 3 kJ/mol
reaction energy: -27 ± 3 kJ/mol

reactant: CC#C/C=C/[C@H]1[CH2:1][C@@H:2]1[SH:3]
product: CC#C/C=C/C([CH3:1])[CH:2]=[S:3]
bonds: broken C1–C2, S3–H4; formed C1–H4
barrier: 252 ± 3 kJ/mol
reaction energy: -31 ± 3 kJ/mol

reactant: S[C@H]1C[C@@H]1/[CH:1]=C/C#C[CH3:2]
product: S[C@H]1C[C@@H]1[CH2:1]C=C=C=[CH2:2]
bonds: broken C2–H3; formed C1–H3
barrier: 321 ± 3 kJ/mol
reaction energy: +56 ± 3 kJ/mol

reactant: CP(C)[C@H]1C[C@@H]1/[CH:1]=[CH:2]/[SH:3]
product: CP(C)[C@H]1C[C@@H]1[C@H:1]1[CH2:2][S:3]1
bonds: broken S3–H4; formed C1–S3, C2–H4
barrier: 212 ± 9 kJ/mol
reaction energy: -11 ± 3 kJ/mol

reactant: CP(C)[C@H]1C[C@@H]1/[CH:1]=C/[SH:2]
product: CP(C)[C@H]1C[C@@H]1[CH2:1]C=[S:2]
bonds: broken S2–H3; formed C1–H3
barrier: 251 ± 3 kJ/mol
reaction energy: -2 ± 3 kJ/mol

reactant: N#CC/[CH:3]=C/[C@@H:2]1C[C@@H:1]1[OH:4]
product: N#CC[CH2:3]/C=[CH:2]\C[CH:1]=[O:4]
bonds: broken C1–C2, O4–H5; formed C3–H5
barrier: 100 ± 3 kJ/mol
reaction energy: -70 ± 3 kJ/mol

reactant: N#CC/C=C/[C@@H]1[CH2:1][C@@H:2]1[OH:3]
product: N#CC/C=C/C([CH3:1])[CH:2]=[O:3]
bonds: broken C1–C2, O3–H4; formed C1–H4
barrier: 304 ± 3 kJ/mol
reaction energy: -71 ± 3 kJ/mol